Computed reactions, easiest found (gas phase, no zero-point energy; products apart; ±0.02 eV)

product, reaction energy, barrier (eV)

From CN1NC1CCCl
C/N=[NH+]/[CH-]CCCl	0.31	2.02
C=CC1NN1C.Cl	0.83	2.68
CNN/C=C\CCl	-0.13	2.80
From NCC1(O)N=C1Br
N#CC(O)(Br)CN	-1.44	0.55
NC/C(O)=N\[C]Br	0.35	1.23
N/C=C(\O)N[C]Br	0.25	2.71